Computed reactions, easiest found (gas phase, no zero-point energy; relative to separate molecules; products in contact; closed-shell steps only; from a machine-learned potential)

# C/C=C/C(=N)S.N=CC(=N)N=O

| product | barrier (kcal/mol) | reaction energy (kcal/mol) | kind |
|---|---|---|---|
| C/C=C/C(=S)NC(N)(C=N)N=O | 7.5 ± 0.9 | -33.2 ± 0.8 | addition |
| C[C@H]1C=C(S)N[C@H](C(=N)N=O)N1 | 17.9 ± 0.8 | -25.3 ± 2.2 | [4+2] cycloaddition |

---

# CC(F)N(N)O.CN/C=C(/C)S

| product | barrier (kcal/mol) | reaction energy (kcal/mol) | kind |
|---|---|---|---|
| CNC[C@](C)(S)ON(N)[C@H](C)F | 54.9 ± 0.8 | -7.3 ± 0.8 | addition |
| CC(F)N([NH-])O.CNCC(C)=[SH+] | 61.1 ± 2.2 | 50.5 ± 2.2 | hydrogen transfer between molecules |

---

# CS(=O)(=O)[C@H]1C[C@H]1F

| product | barrier (kcal/mol) | reaction energy (kcal/mol) | kind |
|---|---|---|---|
| CS(=O)(O)=C1CC1F | 62.9 ± 0.6 | 48.8 ± 0.6 | [1,3] hydrogen shift |